Calculated reactions (gas phase, no zero-point energy; closed-shell steps only; machine-learned potential)

COC(=N)C#CCNN

| product | barrier (kcal/mol) |
|---|---|
| COC(=N)C#CC=N.N | 59.6 ± 0.6 |
| C#CC(=N)OC.C=NN | 72.8 ± 0.6 |
| C#CCNN.COC#N | 106.4 ± 0.6 |

---

CC1(C)CC(C)(C)OCN1

| product | barrier (kcal/mol) |
|---|---|
| C=NC(C)(C)CC(C)(C)O | 61.5 ± 0.7 |
| C=C(C)CC(C)(C)OCN | 75.9 ± 0.7 |
| CC(C)CC(C)(C)NC=O | 90.8 ± 2.1 |

---

C=C(O)/N=C(\C)C(S)CC

| product | barrier (kcal/mol) |
|---|---|
| CC[C@H](S)[C@]1(C)CC(O)=N1 | 38.0 ± 0.7 |
| CCC(S)/C(C)=N/C(C)=O | 55.2 ± 0.7 |
| C=C(O)N/C(C)=C(/S)CC | 65.3 ± 0.7 |
| C[C@H]1CC(O)=N[C@H](C)[C@@H]1S | 76.1 ± 2.1 |
| C=C(O)/N=C(\C)C=S.CC | 80.5 ± 0.7 |

---

O[C@]1(Br)OCCC[C@@H]1Cl

| product | barrier (kcal/mol) |
|---|---|
| Br.O=C1OCCCC1Cl | 17.4 ± 0.7 |
| O=C(Br)C(Cl)CCCO | 49.1 ± 0.6 |
| O=C(O)C(Cl)CCCBr | 53.4 ± 0.7 |

---

NCC1(F)C=N1

| product | barrier (kcal/mol) |
|---|---|
| [C-]#[N+]C(F)CN | 44.8 ± 0.4 |
| NCC1=NC1F | 47.8 ± 0.4 |
| N#CC(F)CN | 55.5 ± 0.5 |
| N=CC1(F)CN1 | 57.8 ± 2.0 |
| F[C@]12CN[C@H]1N2 | 61.4 ± 0.5 |
| C=N.FC1=NC1 | 65.6 ± 0.5 |
| C=N.FC1=CN1 | 78.1 ± 0.4 |

---

O=C[C@H]1C=C(F)[C@H](O)O1

| product | barrier (kcal/mol) |
|---|---|
| O=C/C(F)=C\C(O)C=O | 47.7 ± 0.6 |
| C=O.Oc1occc1F | 58.9 ± 0.7 |
| OC1=C(F)[C@@H]2[C@H](O)[C@@H]2O1 | 59.7 ± 0.7 |
| O.O=Cc1cc(F)co1 | 62.7 ± 0.7 |
| O/C=C1\C=C(F)C(O)O1 | 69.5 ± 0.6 |
| O=C[C@H]1C[C@]2(F)O[C@@H]2O1 | 72.0 ± 0.6 |

---

C=C=C1C=CC1(CO)N=S

| product | barrier (kcal/mol) |
|---|---|
| OCC1=N\SCC#C/C=C\1 | 9.3 ± 2.1 |
| C=C=C=C/C=C(\CO)N=S | 25.1 ± 2.2 |
| C=C=C1C=CC12COSN2 | 47.6 ± 2.1 |

---

C[C@H]1[C@@H](Br)CC[C@H]1C

| product | barrier (kcal/mol) |
|---|---|
| Br.C[C@H]1C=CC[C@H]1C | 53.3 ± 0.6 |

---

C[C@H](O)C[C@H](N)CC=O

| product | barrier (kcal/mol) |
|---|---|
| C=CO.CC(O)CC=N | 44.0 ± 0.6 |
| CC(O)C/C=C\C=O.N | 52.2 ± 0.6 |
| C=CO.CC(O)/C=C/N | 53.2 ± 0.6 |
| C=C(N)CC(C)O.C=O | 56.2 ± 0.6 |
| C[C@H](O)C[C@H](N)/C=C/O | 71.2 ± 0.6 |
| C/C=C\C(N)CC=O.O | 72.5 ± 0.6 |
| C=CCC(N)CC=O.O | 74.0 ± 0.6 |
| C[C@]1(O)C[C@H](N)C[C@@H]1O | 78.8 ± 0.6 |
| CC(O)CC=N.CC=O | 99.3 ± 0.6 |
| CC(C)O.N=CCC=O | 107.4 ± 0.6 |

---

CC/C=C(/C[SiH3])N=O

| product | barrier (kcal/mol) |
|---|---|
| C/C=C/C(C[SiH3])=[NH+]/[O-] | 34.1 ± 0.6 |
| CC/C=C(/C[SiH2-])[NH+]=O | 47.9 ± 2.1 |
| CCCC(C[SiH2-])=[N+]=O | 49.9 ± 2.1 |
| CCCC1=NO[SiH2]C1 | 54.4 ± 0.6 |
| CC1CC(C[SiH3])=NO1 | 59.1 ± 0.6 |
| [SiH3]CC1=NOCCC1 | 74.5 ± 0.6 |

---

COC1(O)CC1(C)C

| product | barrier (kcal/mol) |
|---|---|
| CC1(C)CC1=O.CO | 49.8 ± 0.4 |
| COC(=O)C(C)(C)C | 51.7 ± 0.3 |
| C=C(O)C(C)(C)OC | 71.7 ± 2.0 |
| COC1=CC1(C)C.O | 82.6 ± 0.4 |

---

CC(Br)=C=CS

| product | barrier (kcal/mol) |
|---|---|
| Br.CC#CC=S | 31.0 ± 0.4 |
| CC#CC(S)Br | 43.7 ± 2.0 |
| C/C(Br)=C/C=S | 43.8 ± 0.4 |
| C/C(Br)=C\C=S | 46.2 ± 0.4 |
| CC1=C(Br)C1S | 53.0 ± 2.0 |
| CC(Br)C1=CS1 | 56.0 ± 0.4 |
| C#CC(C)(S)Br | 60.6 ± 0.5 |